[1,5] hydrogen shift, calculated barrier and reaction energy (electronic energies, gas phase; closed-shell steps only)

barrier, reaction energy in kJ/mol
C=CC1OC(=O)/C1=C\O | C=CC1OC(O)=C1C=O | 80 ± 2 | 60 ± 2
C/C(N)=C/C(C)=C(/O)Cl | CC(=N)/C=C(/C)C(O)Cl | 135 ± 3 | -20 ± 3
CC(=S)OC(=S)C1=CN(C)C1 | C=C([S-])O/C(S)=C1\C=[N+](C)C1 | 147 ± 3 | 142 ± 3
C=NCOC1=C(O)CC(Cl)=N1 | C=NCOC1=NC(Cl)=CC1O | 170 ± 3 | 1 ± 3
CC(C)C(=O)C=C=CCO | CC(C)/C(O)=C/C#CCO | 181 ± 2 | 22 ± 2
C#C/C(CC)=C(\N)C(C)=O | C=C=C(CC)C(=N)C(C)=O | 189 ± 3 | 5 ± 3
CN=C=C=C(C)Cl | C=C(Cl)C#CNC | 279 ± 2 | 16 ± 2
CC1CC/C(=C/N)C(SP)=N1 | CC1CCC(C=N)=C(SP)N1 | 302 ± 3 | 10 ± 3
C=C/C=C/[C@@H]1C[C@H]1CCl | C/C=C\C=C1/CC1CCl | 330 ± 3 | 38 ± 3
O=C1C=C(OCO)C1 | OCOC1=CC(O)=C1 | 374 ± 1 | 213 ± 2